Easiest reactions found, calculated (electronic energies, gas phase; products apart; closed-shell steps only)

reaction, barrier, reaction energy (kcal/mol)
O=C1N[C@@H](O)[C@@H]1OC(F)(F)F -> [O-]C(=C\OC(F)(F)F)/[NH+]=C/O | 43.2 ± 0.8 | 32.6 ± 0.8
O=C1N[C@@H](O)[C@@H]1OC(F)(F)F -> N=C=O.O/C=C/OC(F)(F)F | 46.5 ± 0.8 | 12.4 ± 0.8
O=C1N[C@@H](O)[C@@H]1OC(F)(F)F -> N=C(O)C(C=O)OC(F)(F)F | 46.9 ± 0.8 | 1.1 ± 0.8
O=C1N[C@@H](O)[C@@H]1OC(F)(F)F -> O=CN/C(O)=C\OC(F)(F)F | 54.4 ± 0.8 | -2.1 ± 0.8
O=C1N[C@@H](O)[C@@H]1OC(F)(F)F -> OC1=N[C@@H](O)[C@@H]1OC(F)(F)F | 65.5 ± 0.8 | 14.7 ± 0.8
O=C1N[C@@H](O)[C@@H]1OC(F)(F)F -> O.O=C1NC=C1OC(F)(F)F | 70.9 ± 0.8 | 42.3 ± 0.8
O=C1N[C@@H](O)[C@@H]1OC(F)(F)F -> OC1=C(OC(F)(F)F)C(O)N1 | 88.8 ± 0.8 | 30.6 ± 0.8
O=C1N[C@@H](O)[C@@H]1OC(F)(F)F -> O=C=NC(O)COC(F)(F)F | 98.5 ± 0.8 | -9.9 ± 0.8
CC(=O)O[C@@H]1NC(=O)[C@H]1C -> CC(=O)O.CC1C=NC1=O | 36.9 ± 0.7 | 31.0 ± 0.7
CC(=O)O[C@@H]1NC(=O)[C@H]1C -> CC(=O)O.CC1=CNC1=O | 52.8 ± 0.7 | 34.1 ± 0.7
CC(=O)O[C@@H]1NC(=O)[C@H]1C -> CC(=O)O[C@@H]1N=C(O)[C@H]1C | 65.5 ± 0.7 | 17.4 ± 0.7
CC(=O)O[C@@H]1NC(=O)[C@H]1C -> CC(=O)OC=N.CC=C=O | 67.6 ± 0.7 | 36.9 ± 0.7
CC(=O)O[C@@H]1NC(=O)[C@H]1C -> C=C(O)O[C@@H]1NC(=O)[C@H]1C | 75.7 ± 0.7 | 27.4 ± 0.7
CC(=O)[C@@H]1NC(=O)[C@H]1c1cccs1 -> CC(=O)/C=C/c1cccs1.N=C=O | 53.3 ± 0.9 | 4.0 ± 0.9
CC(=O)[C@@H]1NC(=O)[C@H]1c1cccs1 -> C[C@]1(O)[C@H]2[C@H](c3cccs3)C(=O)N21 | 57.7 ± 0.9 | 34.9 ± 0.9
CC(=O)[C@@H]1NC(=O)[C@H]1c1cccs1 -> C/C1=C\NC(=O)/C=C2\SC=CC2O1 | 62.5 ± 1.0 | 59.5 ± 0.9
CC(=O)[C@@H]1NC(=O)[C@H]1c1cccs1 -> CC(=O)[C@@H]1N=C(O)[C@H]1c1cccs1 | 65.5 ± 0.9 | 15.6 ± 0.9
CC(=O)[C@@H]1NC(=O)[C@H]1c1cccs1 -> C/C([O-])=C1\NC(=O)C1C1=[S+]C=CC1 | 72.3 ± 0.9 | 64.4 ± 2.2
CC(=O)[C@@H]1NC(=O)[C@H]1c1cccs1 -> CC(=O)C(/C=C1\CC=CS1)N=C=O | 72.7 ± 0.9 | 11.5 ± 0.9
CC(=O)[C@@H]1NC(=O)[C@H]1c1cccs1 -> CC(=O)C(N)C(=C=O)c1cccs1 | 79.0 ± 0.9 | 14.8 ± 0.9
CC(=O)[C@@H]1NC(=O)[C@H]1c1cccs1 -> CC(=O)C(Cc1cccs1)N=C=O | 95.6 ± 0.9 | -7.2 ± 0.9
O=C1CC(CCl)N1 -> C=CCCl.N=C=O | 52.2 ± 0.5 | 12.4 ± 0.5
O=C1CC(CCl)N1 -> C=C=O.N=CCCl | 55.5 ± 0.5 | 36.0 ± 0.5
O=C1CC(CCl)N1 -> O=C1CC(Cl)CN1 | 63.0 ± 0.5 | -17.4 ± 0.5
O=C1CC(CCl)N1 -> NC(C=C=O)CCl | 83.0 ± 0.5 | 15.4 ± 0.5
O=C1CC(CCl)N1 -> OC1=CC(CCl)N1 | 87.4 ± 0.5 | 31.3 ± 0.5
O=C1CC(CCl)N1 -> CC(CCl)N=C=O | 96.1 ± 0.5 | -8.4 ± 0.5
CC[C@@H]1NC(=O)[C@@H]1Cl -> CC/C=[NH+]\C([O-])=C\Cl | 49.9 ± 0.6 | 39.7 ± 0.6
CC[C@@H]1NC(=O)[C@@H]1Cl -> CC/C=C\Cl.N=C=O | 51.6 ± 0.6 | 8.7 ± 0.6
CC[C@@H]1NC(=O)[C@@H]1Cl -> CCC=N.O=C=CCl | 61.6 ± 0.6 | 42.4 ± 0.6
CC[C@@H]1NC(=O)[C@@H]1Cl -> CC[C@@H]1N=C(O)[C@@H]1Cl | 63.9 ± 0.6 | 14.6 ± 0.6
CC[C@@H]1NC(=O)[C@@H]1Cl -> CCC1NC(O)=C1Cl | 88.5 ± 0.6 | 29.0 ± 0.6
CC[C@@H]1NC(=O)[C@@H]1Cl -> N[C@H]1CCC(=O)[C@@H]1Cl | 92.6 ± 0.6 | -5.8 ± 0.6
CC[C@@H]1NC(=O)[C@@H]1Cl -> CCC(CCl)N=C=O | 99.4 ± 0.6 | -10.4 ± 0.6
O=C1N[C@@H](c2ccccc2)[C@@H]1O -> N=C=O.O/C=C/c1ccccc1 | 43.5 ± 0.8 | 5.0 ± 0.8
O=C1N[C@@H](c2ccccc2)[C@@H]1O -> N=Cc1ccccc1.O=C=CO | 60.2 ± 0.9 | 46.1 ± 0.8
O=C1N[C@@H](c2ccccc2)[C@@H]1O -> O=CC(=O)NCc1ccccc1 | 80.0 ± 0.8 | -9.9 ± 0.8
NC(=O)[C@@H]1NC(=O)[C@H]1[N+](=O)[O-] -> NC(=O)C1C=[N+]([O-])OC(=O)N1 | 45.1 ± 0.8 | -3.0 ± 0.8
NC(=O)[C@@H]1NC(=O)[C@H]1[N+](=O)[O-] -> N=C=O.NC(=O)/C=C/[N+](=O)[O-] | 50.1 ± 0.8 | 6.5 ± 0.8
NC(=O)[C@@H]1NC(=O)[C@H]1[N+](=O)[O-] -> NC(=O)/C=[NH+]\C(=O)C=[N+]([O-])[O-] | 53.5 ± 0.9 | 21.2 ± 0.8
NC(=O)[C@@H]1NC(=O)[C@H]1[N+](=O)[O-] -> NC(=O)C1NC(=O)C=[N+]([O-])O1 | 55.9 ± 2.2 | -2.8 ± 0.8
O=C(O)C[C@@H]1C(=O)N[C@@H]1c1ccc(F)cc1 -> O=C(O)C[C@@H]1C(O)=N[C@@H]1c1ccc(F)cc1 | 66.0 ± 1.1 | 15.7 ± 1.1
O=C(O)C[C@@H]1C(=O)N[C@@H]1c1ccc(F)cc1 -> C[C@@H]1C(=O)N[C@@H]1c1ccc(F)cc1.O=C=O | 78.5 ± 1.1 | -3.6 ± 1.1
O=C(O)C[C@@H]1C(=O)N[C@@H]1c1ccc(F)cc1 -> O=C=NC(CCC(=O)O)c1ccc(F)cc1 | 99.2 ± 1.1 | -4.1 ± 1.1